Loss of hydrogen fluoride: 6 computed examples (gas phase, electronic energies; products apart; closed-shell steps only; from a machine-learned potential, ±3 kJ/mol)

(reaction energy, barrier; kJ/mol)
C=C(CC)/C(F)=C\N | C=C(C#CN)CC.F | 107 | 308
C[C@]1(F)C[C@]1(F)CF | CC1=CC1(F)CF.F | 100 | 305
O=C[C@]1(O)C[C@@H](F)OCN1 | F.O=CC1(O)C=COCN1 | 57 | 224
COCC(C)(F)/C(C)=C/N | C=C(COC)/C(C)=C/N.F | 52 | 186
C[C@]1(F)CC[C@@H]1F | CC1=CCC1F.F | 87 | 281
CCC(F)(CF)C(=S)Cl | C/C=C(\CF)C(=S)Cl.F | 42 | 274